Isomers by computed energy, kcal/mol (electronic energies, gas phase; best shapes found; machine-learned potential, ±0.6 kcal/mol)

C=C(/C=C(\C)Cl)N(C)C  0.0
C=C(C/C=C/Cl)N(C)C  4.9
C=C([C@H]1C[C@@H]1Cl)N(C)C  10.2

C=C=CCC=N  0.0
C#CC(=C)CN  3.8
C=C1N[C@@H]2C[C@H]12  8.5
C#C[C@H]1C[C@H]1N  11.5
NC1C=C=CC1  35.3

N#C[C@@H](O)[C@@H]1NCNO1  0.0
C=N[C@H](ON)[C@H](O)C#N  10.3
NO/C=N/CN=C=CO  38.5

C=c1[nH]nc(O)c1=C  0.0
OC1=NNC2=C1CC2  11.6
O=C1NNC2=C1CC2  14.6
[O-]C1=N[NH+]=C2CCC12  24.4
OC1=C2CCC2N=N1  28.7
OC1=C2CC=C2NN1  47.4

C[C@H]1CNC[C@](C)(N)C1  0.0
CC(=N)CNCC(C)C  15.0
C=C(N)CNCC(C)C  17.9
C=NCC(C)(N)CCC  19.3
C=NC[C@H](C)C[C@@H](C)N  20.9
C=C(C)CNC[C-](C)[NH3+]  80.4

C/C(=N\CCCl)C(C)O  0.0
C/C(O)=C(/C)NCCCl  7.7
C[C@H]1O[C@@]1(C)NCCCl  16.8

N/N=C1/CC(CO)CN1  0.0
NCC1CO/C(=N\N)C1  3.6
NN[C@]12C[C@H](CN1)CO2  9.8

C=CC(=O)N(C)C=O  0.0
C=C1OCN(C)C1=O  5.9
Cc1oc[n+](C)c1[O-]  19.5
C#CC(=O)N(C)CO  34.9
C=NCOC(=C)C=O  39.1
C=C1OC[N+]([CH2-])=C1O  59.2

CC(=O)CC(Br)C=S  0.0
CC(=S)CC(Br)C=O  2.7
C[C@]12C[C@H](Br)[C@H](O1)S2  12.1

CC1=CC(CN)C(C)(C)OC1  0.0
COC(C)(C)C1C=C(C)NC1  5.8
CC#CC(CN)C(C)(C)OC  34.7
COC(C)(C)C1(CN)C=C1C  52.4